Computed reactions and their energies (gas phase, no zero-point energy; products apart; from a machine-learned potential, ±0.03 eV)

From N[C@@H]1CC(=O)C[C@]1(N)S
→ N[C@@H]1CC(=O)C[C@]1([NH3+])[S-]: energy change 0.79 eV  ([1,3] hydrogen shift)
→ N=C1CC(=O)CC1N.S: energy change 0.78 eV  (loss of hydrogen sulfide)
→ C=C(O)CC(N)(S)C=N: energy change 0.97 eV
→ NCCC(=O)CC(N)=S: energy change -0.01 eV
→ N[C@]1(S)C[C@]2(O)C[C@H]1N2: energy change 1.16 eV
From C=CC(Br)CS
→ C/C=C/Br.C=S: energy change 1.25 eV
→ SC/C=C\CBr: energy change 0.05 eV  ([1,3] shift of a group)
→ Br.C=C/C=C/S: energy change 0.73 eV  (loss of hydrogen bromide)
→ C[C@@H]1SC[C@H]1Br: energy change -0.25 eV
→ C=CC(=C)Br.S: energy change 0.84 eV  (loss of hydrogen sulfide)
From B[C@@H]1C[C@H](C)[C@@](C)(Cl)C1
→ BC1CC(C)=C(C)C1.Cl: energy change 0.59 eV  (loss of hydrogen chloride)
→ B[C@H]1C=C(C)[C@@H](C)C1.Cl: energy change 0.63 eV  (loss of hydrogen chloride)
→ B[C@H]1CC(=C)[C@@H](C)C1.Cl: energy change 0.83 eV  (loss of hydrogen chloride)